Computed barriers and reaction energies (gas phase, electronic energies; products apart, ions in contact)

reactant: C[CH:1]1N[CH2:4][N:3]=[N:2]1
product: C/[CH:1]=[NH+]/[CH2-:4].[N:2]#[N:3]
bonds: broken C1–N2, N3–C4
barrier: 16 ± 1 kcal/mol
reaction energy: +1 ± 1 kcal/mol

reactant: C[CH:1]1N=N[CH2:2]N1
product: C[c:1]1nn[cH:2][nH]1.[H:3][H:4]
bonds: broken C1–H3, C2–H4; formed H3–H4
barrier: 59 ± 1 kcal/mol
reaction energy: 0 ± 1 kcal/mol

reactant: CC1N=[N:1][CH2:2]N1
product: CC1[N-][NH:1][CH:2]=[NH+]1
bonds: broken C2–H3; formed N1–H3
barrier: 63 ± 1 kcal/mol
reaction energy: +25 ± 1 kcal/mol

reactant: N1=N[CH2:3]N[CH:2]1[CH3:1]
product: [CH4:1].n1n[cH:3][nH][cH:2]1
bonds: broken C1–C2, C3–H4; formed C1–H4
barrier: 70 ± 1 kcal/mol
reaction energy: -10 ± 1 kcal/mol

---

reactant: S[CH2:1][CH:2]1OC[O:3][O:4]1
product: C(O[CH:2]=[O:4])[O-:3].[SH+]=[CH2:1]
bonds: broken C1–C2, O3–O4
barrier: 37 ± 2 kcal/mol
reaction energy: +22 ± 2 kcal/mol

reactant: SCC1O[CH2:1][O:2][O:3]1
product: SCC(O[CH:1]=[O:2])[OH:3]
bonds: broken C1–H4, O2–O3; formed O3–H4
barrier: 39 ± 2 kcal/mol
reaction energy: -76 ± 1 kcal/mol

reactant: C1OO[CH:3]([CH2:2][SH:1])[O:4]1
product: C1OO[CH:3]([SH:1])[CH2:2][O:4]1
bonds: broken S1–C2, C3–O4; formed S1–C3, C2–O4
barrier: 68 ± 1 kcal/mol
reaction energy: +4 ± 1 kcal/mol